Calculated barriers (gas phase, no zero-point energy)

# CB(C)CCl

| product | barrier (eV) | kind |
|---|---|---|
| CCB(C)Cl | 1.79 ± 0.02 |  |
| C.C/B=C\Cl | 2.65 ± 0.02 | loss of methane |
| CB1CC1.Cl | 3.41 ± 0.02 | loss of hydrogen chloride |

* * *

# CB(C)CC(F)(F)F

| product | barrier (eV) | kind |
|---|---|---|
| C=C(F)F.CB(C)F | 1.18 ± 0.02 |  |
| CB(C)C=C(F)F.F | 2.84 ± 0.02 | loss of hydrogen fluoride |
| C.C/B=C\C(F)(F)F | 2.88 ± 0.02 | loss of methane |
| CB(C)C(F)(F)CF | 4.71 ± 0.02 |  |

* * *

# CCB(C)C

| product | barrier (eV) | kind |
|---|---|---|
| C=C.CBC | 1.59 ± 0.02 | loss of ethylene |
| CBC(C)C | 2.57 ± 0.02 |  |
| C.C/B=C/C | 2.79 ± 0.02 | loss of methane |

* * *

# CB(C)C[SiH3]

| product | barrier (eV) | kind |
|---|---|---|
| CBC[SiH2]C | 1.91 ± 0.02 |  |
| C[SiH2]B(C)C | 2.45 ± 0.02 |  |
| C.CB1C[SiH2]1 | 2.65 ± 0.02 | loss of methane |
| C.C/B=C\[SiH3] | 2.85 ± 0.02 | loss of methane |
| CB(C)C=[SiH2].[H][H] | 3.42 ± 0.02 | loss of hydrogen |

* * *

# C#CCCB(C)C

| product | barrier (eV) | kind |
|---|---|---|
| CB(C)C=C1CC1 | 1.21 ± 0.02 |  |
| C/C=C1\CCB1C | 2.25 ± 0.02 |  |
| C=C=CB(C)CC | 2.85 ± 0.02 |  |
| CB1C=C(C)CC1 | 2.93 ± 0.02 |  |
| C=C1CCB(C)C1 | 3.50 ± 0.02 |  |
| C=C1CC1B(C)C | 3.70 ± 0.02 |  |

* * *

# CB(C)C[N+](=O)[O-]

| product | barrier (eV) | kind |
|---|---|---|
| CB(C)/C=[N+](/[O-])O | 2.29 ± 0.02 | [1,3] hydrogen shift |
| CB(C)CON=O | 2.91 ± 0.02 | [1,2] shift of a group |

* * *

# CB(C)CC1CCC1

| product | barrier (eV) | kind |
|---|---|---|
| C=C1CCC1.CBC | 1.40 ± 0.02 |  |
| C.CB1C[C@@H]2C[C@H]1C2 | 2.11 ± 0.02 | loss of methane |
| CB(C)[C@@H]1C[C@H](C)C1 | 3.10 ± 0.03 |  |

* * *

# CB(C)CC1CO1

| product | barrier (eV) | kind |
|---|---|---|
| C=CCOB(C)C | 0.39 ± 0.02 |  |
| C=C1CO1.CBC | 1.89 ± 0.02 |  |
| CB(C)/C=C/CO | 2.27 ± 0.02 |  |
| CB(C)CCC=O | 2.56 ± 0.09 |  |